Loss of methane, calculated reaction energy (electronic energies, gas phase; products apart; closed-shell steps only; machine-learned potential, ±3 kJ/mol)

reaction energy in kJ/mol
- CS[C@@H](N)O[C@](C)(N)O → C.CSC(N)OC(N)=O: -42
- CC/C(Br)=C1/CN1 → C.C=C(Br)C1=NC1: 67
- CC(=O)CN(CN)C(=O)O → C.O=C1CN(C(=O)O)CN1: -18
- CC(=O)CN(C(=O)O)C(F)F → C.O=C=CN(C(=O)O)C(F)F: 138
- CCN(C(=O)O)C(C)(C)C → C.C=C(C)N(CC)C(=O)O: 77
- C=C(C)N(C(=O)O)[Si](C)(C)C → C.C#CN(C(=O)O)[Si](C)(C)C: 163